Computed reactions and their energies (gas phase, no zero-point energy; ±0.6 kcal/mol)

C/C(C(O)=S)=C1/CC1C
1. C/C=C1/CSC(O)=C1C; energy change -17.8 kcal/mol
2. C/C(C(=O)S)=C1/CC1C; energy change -2.8 kcal/mol
3. C/C(C1=CC1C)=C(\O)S; energy change 29.2 kcal/mol
4. C=C(CC)C(=C)C(O)=S; energy change -11.6 kcal/mol
5. C/C(=C(\O)S)[C@]12C[C@H]1C2; energy change 26.4 kcal/mol